Computed activation energies (gas phase, no zero-point energy; relative to separate molecules; closed-shell steps only; machine-learned potential)

C[C:2](C#N)=[CH2:1].C[N+](=[CH2:3])[O-:4] → CN1[CH2:3][CH2:1][C:2](C)(C#N)[O:4]1 ([3+2] cycloaddition): formed C1-C3, C2-O4; activation energy 11.8 ± 0.6 kcal/mol

C=C(C)[C:1]#[N:2].C[N+](=[CH2:3])[O-:4] → C=C(C)[C:1]1=[N:2][CH2:3]N(C)[O:4]1 ([3+2] cycloaddition): formed C1-O4, N2-C3; activation energy 13.5 ± 0.6 kcal/mol

C=[N+:3](C)[O-:4].C[C:2](C#N)=[CH2:1] → C=[N:3]C.C[C:2]1(C#N)[CH2:1][O:4]1 (exchange): broken N3-O4; formed C1-O4, C2-O4; activation energy 48.6 ± 0.6 kcal/mol

* * *

C(=[CH2:3])[OH:4].C/[CH:2]=[CH:1]/Oc1ccccc1 → C[CH2:2][CH:1](Oc1ccccc1)[CH2:3]C=[O:4] (addition): broken O4-H5; formed C1-C3, C2-H5; activation energy 28.6 ± 0.5 kcal/mol

C(=[CH2:3])[OH:4].C/[CH:2]=[CH:1]/Oc1ccccc1 → C[CH:2]([CH2:1]Oc1ccccc1)[CH2:3]C=[O:4] (addition): broken O4-H5; formed C1-H5, C2-C3; activation energy 34.8 ± 0.6 kcal/mol

C/C=C/O[c:1]1cccc[cH:2]1.C=C[OH:3] → C=C[O:3][C:1]1(O/C=C/C)C=CC=C[CH2:2]1 (addition): broken O3-H4; formed C1-O3, C2-H4; activation energy 58.6 ± 0.6 kcal/mol

* * *

P[C@]12CO[C@H]1C[O:3][C@H:2]2[NH2:1] → P[C@]1([CH:2]=[NH:1])CO[C@H]1C[OH:3] (rearrangement): broken N1-H4, C2-O3; formed O3-H4; activation energy 57.8 ± 0.6 kcal/mol

N[C@@H]1OC[C@@H:1]2[O:2][CH2:3][C@:4]12P → NC1OC[CH:1]=[C:4]1P.[O:2]=[CH2:3] (retro-[2+2] cycloaddition): broken C1-O2, C3-C4; activation energy 65.4 ± 0.6 kcal/mol

N[C@@H]1OC[C@@H:1]2[O:2][CH2:3][C@:4]12P → NC(OC[CH:1]=[O:2])[C:4](P)=[CH2:3] (rearrangement): broken C1-C4, O2-C3; activation energy 72.8 ± 2.1 kcal/mol

N[C@@H]1OC[C@H:1]2[C@]1([PH2:3])C[O:2]2 → N[C@@H]1OC[C@@H:1]2[C@@]1(C[OH:2])[PH:3]2 (rearrangement): broken C1-O2, P3-H4; formed C1-P3, O2-H4; activation energy 73.6 ± 0.7 kcal/mol

N[C@@H]1OC[C@@H]2O[CH2:1][C@:2]12[PH2:3] → N[C@@H]1OC[C@H](O[CH3:1])[C:2]1=[PH:3] (rearrangement): broken C1-C2, P3-H4; formed C1-H4; activation energy 81.5 ± 0.7 kcal/mol

P[C@:3]12CO[C@H]1CO[C@H:2]2[NH2:1] → P[C@@H:3]1CO[C@H]1CO[CH:2]=[NH:1] (rearrangement): broken N1-H4, C2-C3; formed C3-H4; activation energy 92.8 ± 0.6 kcal/mol